Computed reactions and their energies (gas phase, no zero-point energy; products apart; ±0.6 kcal/mol)

Reactions of CC(N)C1=CPC1
- C=C(C=P)C(C)N: reaction energy +3.2 kcal/mol  (ring opening)
- C/C=C1\C=PC1.N: reaction energy +9.7 kcal/mol  (loss of ammonia)

Reactions of CC[Si@@]1(C)[C@H](C)C1(O)O
- CC[Si@](C)(O)[C@H](C)[C]O: reaction energy -15.0 kcal/mol
- CC[Si](C)(CC)C(=O)O: reaction energy -46.0 kcal/mol
- CC[Si]1(C)C(C)=C1O.O: reaction energy +9.8 kcal/mol  (loss of water)